Calculated relative energies of isomers, kJ/mol (gas phase, electronic energies; best shapes found; machine-learned potential)

N=C1NC(=O)CC1=O  0
NC1=NC(=O)CC1=O  6 ± 2
NC1=[NH+]C(=O)C=C1[O-]  40 ± 2
NC1=NC(O)=CC1=O  49 ± 2
NC1=NC(=O)C=C1O  55 ± 2
N/C=N/C(=O)C=C=O  74 ± 2

CC1CNN=C1N=O  0
C=C(C)/C(N=N)=N\O  46 ± 9
C=C(C)/C(N=N)=[NH+]/[O-]  78 ± 9
C=C(C)C(N=N)N=O  113 ± 9

C=C1SSC=C(PC)C1C  0
CPC#CC(C)C1(C)SS1  85 ± 3
C=C(SS)C(C)C#CPC  112 ± 3
C=C(SS)C(C)C1=CP1C  116 ± 3
CP=C=C1[C@@H](C)[C@]1(C)SS  152 ± 3

CC1(CS)N=CC=C1N  0
CC1(CS)NC=CC1=N  15 ± 3
CC(CS)N/C=C\C#N  26 ± 3
CC1(C[S-])NC=CC1=[NH2+]  58 ± 3
CC1(CS)N/C1=C/C=N  176 ± 3